Computed barriers and reaction energies (electronic energies, gas phase; products apart; from a machine-learned potential, ±2 kJ/mol)

reactant: N#C/[C:1](=N/SC[OH:3])[Cl:2]
product: N#C[C:1]1=NSC[O:3]1.[ClH:2]
bonds: broken C1-Cl2, O3-H4; formed C1-O3, Cl2-H4
reaction energy: 13 kJ/mol
barrier: 191 kJ/mol